Reactions found by calculation (gas phase, electronic energies; relative to separate molecules; from a machine-learned potential, ±0.7 kcal/mol)

CS(=O)(=O)CN=[C:1]=[O:2].N[NH2:3]>>CS(=O)(=O)C/N=[C:1](/[OH:2])[NH:3]N
broken N3–H4; formed C1–N3, O2–H4
reaction energy -13.4 kcal/mol; barrier 32.3 kcal/mol

C[S:1](=O)(CN=C=O)=[O:2].N[NH2:3]>>C[S:1](=O)(CN=C=O)([OH:2])[NH:3]N
broken N3–H4; formed S1–N3, O2–H4
reaction energy 44.8 kcal/mol; barrier 52.3 kcal/mol